Calculated reaction energies (gas phase, electronic energies; reactants and products apart; closed-shell steps only; from a machine-learned potential, ±0.6 kcal/mol)

Start: CC(C=O)N1COC1

| product | reaction energy (kcal/mol) | kind |
|---|---|---|
| C=NC(C)C=O.C=O | +2.6 | retro-[2+2] cycloaddition |
| C/C(=C\O)N1COC1 | +7.3 | [1,3] hydrogen shift |

Start: CC(=O)ON1CC1

| product | reaction energy (kcal/mol) | kind |
|---|---|---|
| C=NCOC(C)=O | -44.4 |  |
| C1=NC1.CC(=O)O | -11.1 | loss of acetic acid |
| C/C=N/OC(C)=O | -23.2 |  |
| C=C(O)ON1CC1 | +23.7 | [1,3] hydrogen shift |

Start: NP1C/C1=N/O.O=C(Cl)/N=C\Cl

| product | reaction energy (kcal/mol) | kind |
|---|---|---|
| NP1C/C(=N/O)C(Cl)N=C(Cl)O1 | -55.5 |  |

Start: CP[C@@H]1C(=O)O[C@H]1O

| product | reaction energy (kcal/mol) | kind |
|---|---|---|
| CP/C=C/O.O=C=O | -10.3 | retro-[2+2] cycloaddition |
| CPC=C=O.O=CO | +11.5 | retro-[2+2] cycloaddition |
| CP1C(=O)C1C(O)O | +26.9 |  |